Addition, calculated barrier and reaction energy (gas phase, electronic energies; relative to the pair in contact; closed-shell steps only)

(barrier, reaction energy; kcal/mol)
C=[NH2+].CSC(C)=O → CSC(C)OC=[NH2+]: 49.2 ± 0.5, -1.9 ± 0.5
C=CC(C)=O.[BH4-] → [BH3-]C(C)(O)C=C: 46.0 ± 0.5, -12.4 ± 0.4
CC#CCC=O.[OH-] → C/C(O)=[C-]/CC=O: 9.8 ± 0.3, -13.2 ± 0.3
COCC=O.[CH2-]C#N → C=C[N-]O/C=C/OC: 71.2 ± 0.6, 48.3 ± 0.6
CC(=O)c1ccncc1.O=[N+]=O → CC(=O)C1=CC=[N+]=CC1[N+](=O)[O-]: 1.6 ± 0.9, 1.1 ± 0.8
C=C[O-].CC#CCC=O → C=CO/C(C)=[C-]\CC=O: 21.5 ± 0.4, 18.3 ± 0.4
C#CCC=O.C[C+](C)C → C#CC/C=[O+]\CC(C)C: 19.6 ± 0.4, 0.1 ± 0.4
CC=O.C[S-] → CC(O)C[S-]: 57.9 ± 0.3, -16.6 ± 0.3
O=CCO.[C-]#N → N#CC([O-])CO: 12.5 ± 0.4, 2.0 ± 0.4
N#CCCC=O.[Br-] → N#CC[CH-]C(O)Br: 72.6 ± 0.6, 61.8 ± 0.6